Isomers, calculated energies in kJ/mol (gas phase, electronic energies; best shapes found; machine-learned potential)

| isomer | energy |
|---|---|
| CC/C([O-])=N/N(C)CN=[NH2+] | 0 |
| CCC1=NN(C)CN(N)O1 | 4 ± 3 |
| CCC1[N-]N(C)C[N+](=N)O1 | 201 ± 9 |

| isomer | energy |
|---|---|
| C=C[CH-][N+](=P)N=C | 0 |
| C=C=CN(P)N=C | 18 ± 2 |
| C=C=C[N-][N+](=C)P | 95 ± 2 |